Loss of ketene, calculated barrier and reaction energy (electronic energies, gas phase; products apart; closed-shell steps only; ±0.6 kcal/mol)

barrier, reaction energy in kcal/mol
- C#COC1CN(C)C1 → C=C=O.CN1C=CC1: 40.1, -11.9
- C=CC(OC(C)=O)[Se]C → C=C=O.C=CC(O)[Se]C: 76.8, +37.5
- C=C(O)[C@@](C)(NC)[C@@H](C)[SiH3] → C=C=O.CN[C@@H](C)[C@@H](C)[SiH3]: 93.9, +17.8
- CC(=O)OC(C)(C)NO → C=C=O.CC(C)(O)NO: 77.1, +37.1
- CC(=O)C1(C)CCCS1 → C=C=O.CC1CCCS1: 91.6, +29.4
- C=CC(CC(C)=O)[Se]C → C=C=O.C=CC(C)[Se]C: 89.1, +26.7
- CN=C=CC(C)(F)C(C)=O → C/N=C\C=C(\C)F.C=C=O: 75.5, +20.7
- CC(=O)[C@@](C)(Cl)O[C@H](F)C=O → C=C=O.C[C@H](Cl)O[C@H](F)C=O: 95.5, +27.2
- C=CC([Se]C)C(C)=O → C/C=C/[Se]C.C=C=O: 73.7, +28.9
- C=C(O)N(O)C(=O)C(=O)ON → C=C=O.NOC(=O)/C(O)=N\O: 25.6, +21.1
- C=C(O)N1C=CC1 → C1=NCC1.C=C=O: 42.5, +9.0
- CC(=O)OCN1NC1C → C=C=O.CC1NN1CO: 75.8, +37.7